Computed reactions and their energies (gas phase, no zero-point energy; reactants and products apart; closed-shell steps only; from a machine-learned potential)

product, reaction energy (kcal/mol)

From C#C[C@@H]1[C@@H](C)ON2C[C@@H]12
C#C[C@@H]([C@@H]1C=N1)[C@@H](C)O	-12.8 ± 0.6


From C/C=C(/C)C(=O)/C=N/CC
C=C/C(C)=C(O)/C=N/CC	-1.7 ± 0.7
C=CC(C)=C=O.C=NCC	28.9 ± 0.7


From CC=C=C=C(CCBr)OC
Br.C=CC(=C=C=CC)OC	18.3 ± 0.7
CCC#C[C@@]1(OC)C[C@H]1Br	7.6 ± 0.7


From CC12CCCC1=C(Br)CC2
BrC1=CCC2=C1CCC2.C	19.0 ± 0.7
C=CCC1=C(C)CCC1Br	9.4 ± 0.7
C=C[C@@]1(C)CC[C@H](Br)C1=C	15.3 ± 0.7
CCCC1=C(C)CC=C1Br	7.6 ± 0.7
C[C@@]12CCC[C@@]13[C@H](Br)[C@H]3C2	30.6 ± 0.7
C[C@@]12CC=C[C@@]1(Br)CCC2	10.0 ± 0.7
C[C@@]12CC[C@@H](Br)[C@@]13CC[C@H]32	22.4 ± 0.7
CCCC1=C(Br)CC=C1C	6.9 ± 0.7


From C[C@@H]1O[C@@H](S)N1O
CC(O)N(O)C=S	-23.1 ± 0.5


From O=C1C[C@@H]2C=N[C@@]1(F)N2
C=NC1(F)N=CCC1=O	4.9 ± 0.7
O=C1C[C@@H]2[C]N[C@@]1(F)N2	32.8 ± 0.6
O[C@]12C[C@@H]3C=N[C@@]1(F)N32	30.9 ± 0.6
OC1=C[C@@H]2C=N[C@@]1(F)N2	19.5 ± 0.6


From C=C(S)SNC.CC1CNB1N
CNS[C@@](C)(S)NB1NC[C@@H]1C	-17.2 ± 0.8


From C#CN=C=C=S.CC(N)(F)CCl
NC(F)(CCl)CCC#[N+]C#C[S-]	-37.5 ± 2.2